Calculated reaction energies (gas phase, electronic energies; products apart, ions in contact; machine-learned potential, ±0.7 kcal/mol)

CC#CC1CC=[O+][SiH-]1
1. CC1=[Si]2[C@H](CC=O)[C@@H]12; ΔE -16 kcal/mol
2. C/C=C1/[C@H]2C[C]O[Si@@H]12; ΔE 30 kcal/mol
CC(=O)C[C@H]1NC(=O)[C@@H]1C=O
1. CC(=O)C/C=N\C(=O)/C=C\O; ΔE 3 kcal/mol
2. CC(=O)C/C=[NH+]\C(=O)/C=C/[O-]; ΔE 27 kcal/mol  (ring opening)
3. CC(=O)CC(/C=C\O)N=C=O; ΔE 0 kcal/mol
4. CC(=O)CC=N.O=C=CC=O; ΔE 31 kcal/mol  (retro-[2+2] cycloaddition)
5. CC(=O)C[C@H]1N=C(O)[C@@H]1C=O; ΔE 17 kcal/mol  ([1,3] hydrogen shift)
6. CC(=O)CC(N)C(=C=O)C=O; ΔE 9 kcal/mol
7. CC(=O)C[C@@H]1[C@@H](C=O)N1C=O; ΔE 22 kcal/mol
CCC(=S)C1CC=N1
1. C=C/N=C/C(=S)CC; ΔE -10 kcal/mol  (ring opening)
2. C/C=C1/S[C@H]2C[C@@H]1N2; ΔE -6 kcal/mol
3. CC/C(S)=C1/CC=N1; ΔE 1 kcal/mol  ([1,3] hydrogen shift)
4. C/C=C(/S)C1CC=N1; ΔE 3 kcal/mol  ([1,3] hydrogen shift)
5. [C-]#[N+]C(C)C(=S)CC; ΔE -6 kcal/mol
C=NC(C)(F)/C(=C/O)CCl
1. C=NC(C)(F)C(=C)C=O.Cl; ΔE 11 kcal/mol  (loss of hydrogen chloride)
2. C=N/C(C)=C(/C=O)CCl.F; ΔE 9 kcal/mol  (loss of hydrogen fluoride)
3. C=NC(=C)/C(=C/O)CCl.F; ΔE 16 kcal/mol  (loss of hydrogen fluoride)
4. C#N.C/C(F)=C(/CO)CCl; ΔE 11 kcal/mol  (loss of hydrogen cyanide)
5. C#N.C/C(F)=C(\CO)CCl; ΔE 11 kcal/mol  (loss of hydrogen cyanide)
6. C=N[C@]1(C)[C@@H](O)[C@@]1(F)CCl; ΔE 21 kcal/mol
7. CN1[C@@](C)(F)[C@@]1(C=O)CCl; ΔE 10 kcal/mol
COC[S+]=C=NCO
1. C=O.COC[S+]=C=N; ΔE 4 kcal/mol  (loss of formaldehyde)
2. CO/C=[S+]/C=N/CO; ΔE 0 kcal/mol  ([1,3] hydrogen shift)
3. C=O.CN(C#[S+])CO; ΔE -1 kcal/mol  (loss of formaldehyde)
CN(C)[C@H]1C(=O)N[C@@H]1c1cccs1
1. CN(C)/C=C/c1cccs1.N=C=O; ΔE 3 kcal/mol  (retro-[2+2] cycloaddition)